Calculated start, saddle point and product (electronic energies, gas phase; from a machine-learned potential, ±0.7 kcal/mol)

C=C(CN)SC(=O)/C=C\S → C=C(CN)S/C(O)=C/C=S ([1,5] hydrogen shift)

Start (Å)
C 1.043 -0.953 2.381
C 0.117 -0.722 1.449
C -0.782 -1.785 0.870
N -2.187 -1.670 1.244
S -0.193 0.950 0.945
C 0.401 0.878 -0.737
O 0.909 -0.123 -1.205
C 0.198 2.145 -1.439
C 0.544 2.385 -2.720
S 1.289 1.348 -3.882
H 1.652 -0.159 2.788
H 1.203 -1.959 2.747
H -0.713 -1.763 -0.215
H -0.412 -2.756 1.200
H -2.276 -1.641 2.253
H -2.570 -0.802 0.893
H -0.267 2.943 -0.877
H 0.339 3.368 -3.125
H 1.391 0.286 -3.065

Saddle point (Å), 7 kcal/mol above the start
C 1.122 -1.018 2.279
C 0.181 -0.763 1.370
C -0.711 -1.814 0.758
N -2.117 -1.721 1.128
S -0.169 0.934 0.980
C 0.328 1.012 -0.701
O 0.863 0.002 -1.248
C 0.108 2.241 -1.365
C 0.482 2.432 -2.675
S 1.218 1.277 -3.670
H 1.723 -0.234 2.716
H 1.302 -2.037 2.598
H -0.639 -1.766 -0.326
H -0.333 -2.790 1.065
H -2.214 -1.703 2.136
H -2.515 -0.859 0.781
H -0.359 3.042 -0.812
H 0.292 3.404 -3.116
H 1.127 0.323 -2.391

Product (Å), +5 kcal/mol from the start
C 1.122 -1.014 2.271
C 0.185 -0.762 1.357
C -0.710 -1.816 0.752
N -2.116 -1.717 1.118
S -0.163 0.939 0.974
C 0.316 1.040 -0.702
O 0.864 -0.022 -1.229
C 0.117 2.231 -1.375
C 0.495 2.440 -2.710
S 1.209 1.354 -3.748
H 1.725 -0.228 2.702
H 1.298 -2.031 2.600
H -0.634 -1.778 -0.332
H -0.333 -2.789 1.069
H -2.218 -1.693 2.123
H -2.513 -0.858 0.761
H -0.347 3.040 -0.829
H 0.289 3.432 -3.101
H 1.101 0.199 -2.194

Bond lengths, start to saddle to product (Å; atoms in order): S10-H19 1.34, 1.60, 1.94; O7-H19 1.96, 1.22, 1.02